Calculated relative energies of isomers, eV (gas phase, no zero-point energy; best shapes found)

| isomer | energy |
|---|---|
| C=CCC1CCC(=C)O1 | 0.00 |
| CC[C@@H]1C[C@H]1CC=C=O | 0.48 ± 0.02 |
| C#COC(CC)CC=C | 1.85 ± 0.02 |

| isomer | energy |
|---|---|
| CC(=N)CN(C)N(C)C | 0.00 |
| C=C(N)CN(C)N(C)C | 0.10 ± 0.03 |
| CN(C)N1CC(C)(N)C1 | 0.25 ± 0.03 |

| isomer | energy |
|---|---|
| C=C=C(F)C(F)OC | 0.00 |
| COC(F)C#CCF | 0.03 ± 0.02 |
| COC=C=C(F)CF | 0.12 ± 0.02 |
| COC(=C=CF)CF | 0.13 ± 0.02 |

| isomer | energy |
|---|---|
| CC1=CC(C)C=C1 | 0.00 |
| C#CC(C)/C=C/C | 1.52 ± 0.01 |
| C=C[C@@H]1C(=C)[C@H]1C | 1.72 ± 0.01 |